Addition, calculated reaction energy (gas phase, no zero-point energy; relative to separate molecules; closed-shell steps only; machine-learned potential)

(reaction energy; kcal/mol)
CP(C)CON.N=COC=O → CP(CON)CC(O)OC=N: -13.2 ± 0.8
CC(Cl)c1nc(=O)oo1.O=C(S)CCS → C[C@H](Cl)C1=N[C@@](O)(O/C(S)=C/CS)OO1: 24.0 ± 1.1
CCCOCC.NC1=N[SiH2]1 → CCCOCCC1(N)N[SiH2]1: -9.5 ± 0.7
C=CC(C)F.OCC(S)CS → C[C@H](F)CCSC[C@@H](S)CO: -23.4 ± 0.8
CC(=N)C1=CC1.ClC1=CSC1 → C/C([NH-])=C1\C[C@H]1[C@@]1(Cl)C=[S+]C1: 8.1 ± 2.1
O=C1CC=C1Cl.OC/C(O)=C/Cl → O=C1C[C@H](OC/C(O)=C/Cl)[C@H]1Cl: -17.1 ± 0.8
CN(C)SC#N.FC1N=CNO1 → CN(C)SC(=N)N1C=NOC1F: -21.0 ± 0.9
CC1NC1(C)C.NC(=S)N=O → C[C@H]1N[C@@]1(C)CO/N=C(/N)S: -22.2 ± 0.8
C=N/C=C/C#N.N/C(=C/O)CO → N#C/C=C/NCO/C=C(/N)CO: -18.7 ± 0.8
Cc1nc(F)sc1N.N=C=CN=O → Cc1nc(F)sc1NC(=N)/C=N/O: -52.0 ± 0.9